Calculated reactions (gas phase, electronic energies; products apart; closed-shell steps only)

C[C@H:1]1C(=[S:2])OC[C@H]1F → C[C:1]1=C([SH:2])OCC1F (rearrangement): broken C1-H3; formed S2-H3; Ea = 2.73 ± 0.02 eV, reaction energy 0.44 ± 0.02 eV

C[C@H]1C(=S)O[CH2:1][C@H:2]1[F:3] → CC1C(=S)O[CH:1]=[CH:2]1.[FH:3] (loss of hydrogen fluoride): broken C1-H4, C2-F3; formed F3-H4; Ea = 2.85 ± 0.02 eV, reaction energy 0.54 ± 0.02 eV

C[C@@H:1]1[C@H](F)C[O:3][C:2]1=S → C[C:1](C(F)C[OH:3])=[C:2]=S (rearrangement): broken C1-H4, C2-O3; formed O3-H4; Ea = 3.45 ± 0.02 eV, reaction energy 1.12 ± 0.02 eV

C[C@H]1[C@@H](F)[CH2:3][O:2][C:1]1=S → C[C@@H]([C@@H](F)[CH:3]=[O:2])[CH:1]=S (rearrangement): broken C1-O2, C3-H4; formed C1-H4; Ea = 3.64 ± 0.03 eV, reaction energy 0.82 ± 0.02 eV

C[C@H:1]1C(=S)OC[C@H:2]1[F:3] → C[C:1]1([F:3])C(=S)OC[CH2:2]1 (rearrangement): broken C1-H4, C2-F3; formed C1-F3, C2-H4; Ea = 3.68 ± 0.03 eV, reaction energy -0.03 ± 0.02 eV

C[C@H]1C(=[S:1])[O:2][CH2:3][C@H]1F → C[C@H]1C(=[O:2])[S:1][CH2:3][C@H]1F ([1,3] shift of a group): broken O2-C3; formed S1-C3; Ea = 3.71 ± 0.09 eV, reaction energy -0.68 ± 0.02 eV

CC(=O)Cc1cc[n:2][nH:1]1 → CC(=O)Cc1cc[nH:2][n:1]1 ([1,5] hydrogen shift): broken N1-H3; formed N2-H3; Ea = 2.20 ± 0.03 eV, reaction energy 0.00 ± 0.03 eV

CC(=O)C[c:1]1ccn[nH:2]1 → CC(=O)C[CH:1]1C=CN=[N:2]1 ([1,5] hydrogen shift): broken N2-H3; formed C1-H3; Ea = 2.35 ± 0.03 eV, reaction energy 1.22 ± 0.03 eV

CC([CH2:1]c1ccn[nH]1)=[O:2] → C/C(=[CH:1]\c1ccn[nH]1)[OH:2] ([1,3] hydrogen shift): broken C1-H3; formed O2-H3; Ea = 2.83 ± 0.03 eV, reaction energy 0.39 ± 0.03 eV